Hydrogen transfer between molecules, calculated (gas phase, no zero-point energy; relative to separate molecules; products in contact)

(barrier, reaction energy; kcal/mol)
- C=NC(O)=C=S.COC(Cl)N=O → C=N/C(O)=C/[S-].C=[O+]C(Cl)N=O: 40 ± 2, +28 ± 2
- O=[N+]([O-])CBr.O=[O+][O-] → O=[O+]O.[O-][N+]([O-])=CBr: 30 ± 2, +11 ± 2
- BrCc1ccncc1.C#[N+][O-] → BrC=C1C=C[N-]C=C1.C=[N+]=O: 43 ± 2, +31 ± 2
- CN(C)CBr.O=[O+][O-] → C[N+](C)=CBr.[O-]OO: 22 ± 2, +14 ± 2
- Br.CS(=O)CBr → C[S+](O)CBr.[Br-]: 0 ± 1, -1 ± 1
- C/N=C\C(=O)OC.[CH2-][S+](C)C → C=N/C=C(\[O-])OC.C[S+](C)C: 14 ± 1, -4 ± 1